Addition: 25 computed examples (gas phase, no zero-point energy; relative to the pair in contact; closed-shell steps only)

barrier, reaction energy in kJ/mol
C=CF.CC#[O+] | C=C=[O+]CCF | 173 ± 2 | 84 ± 2
C=COc1ccccc1.C=[NH2+] | C=C/[O+]=C1\C=CC=CC1CN | 32 ± 3 | 26 ± 3
C=CS(C)=O.C=[O+]C | C=C(COC)[S+](C)O | 168 ± 2 | -219 ± 2
C#CC=C.[C-]#N | [CH-]=C=CCC#N | 78 ± 2 | 13 ± 2
C#CC=C.[OH-] | C=C/[C-]=C\O | 58 ± 1 | -62 ± 1
C=CC(F)F.[F-] | FC[CH-]C(F)F | 50 ± 2 | 44 ± 2
C=CF.C=[O+]C | C/[O+]=C\CCF | 74 ± 2 | -116 ± 2
C=CC(F)(F)F.CC#[O+] | [O+]#CCCCC(F)(F)F | 237 ± 3 | -76 ± 3
C#CC=C.C[S-] | C=C/[C-]=C\SC | 42 ± 2 | 7 ± 2
C=Cc1ccccc1.[OH-] | C=C[C-]1C=CC(O)C=C1 | 60 ± 2 | 17 ± 2
C=C.C[C+](C)C | [CH2+]CCC(C)C | 75 ± 1 | 9 ± 1
C#CC=C.[C-]#N | C=C/[C-]=C\C#N | 79 ± 2 | -22 ± 2
C=CC=O.C=C[O-] | C=COC/C=C/[O-] | 32 ± 1 | -3 ± 1
C#CC=C.C[S-] | [CH-]=C=CCSC | 17 ± 2 | 9 ± 2
C=CCC=C.C=[NH2+] | C=CCCCC=[NH2+] | 51 ± 2 | -146 ± 2
C=C.C=[NH2+] | C=C[NH2+]C | 277 ± 2 | -88 ± 1
C=CCC=C.C=[NH2+] | C=C/C=C\CC[NH3+] | 31 ± 2 | -142 ± 2
C=[N+]([O-])[O-].CC(C)(C)C=C=O | C=[N+]([O-])O/C([O-])=C/C(C)(C)C | 20 ± 3 | -11 ± 3
C=CF.C=[NH2+] | C=[NH+]CCF | 231 ± 1 | -66 ± 2
C=CF.C=[NH2+] | [NH3+]C/C=C/F | 145 ± 2 | -73 ± 2
C=CCl.C=[OH+] | CC(Cl)C=[OH+] | 240 ± 1 | -123 ± 2
C#CC=C.[C-]#N | [CH-]=C(C#N)C=C | 96 ± 2 | -19 ± 2
C=CF.C=[O+]C | C/[O+]=C\C(C)F | 107 ± 2 | -100 ± 2
C=CC(C)(C)C.[NH4+] | CC(C)(C)CC[NH3+] | 160 ± 2 | -67 ± 2
C=CC#CC.C=[NH2+] | CC=C=C(C)C=[NH2+] | 146 ± 2 | -158 ± 2